Computed reactant, transition state and product (gas phase, no zero-point energy; ±1.8 kJ/mol)

C#CC(C)(CC)C(C)=C=O → C=C.C=C=C(C)C(C)=C=O (loss of ethylene)

Reactant (Å):
C 0.13 -0.80 -2.65
C -0.19 -0.45 -1.54
C -0.58 -0.02 -0.19
C -2.08 -0.26 -0.02
C -0.31 1.49 -0.03
C 1.14 1.91 -0.14
C 0.21 -0.85 0.83
C 1.59 -1.40 0.54
C -0.34 -1.11 1.99
O -0.84 -1.34 3.02
H 0.41 -1.10 -3.63
H -2.33 -1.32 -0.14
H -2.64 0.31 -0.76
H -2.41 0.06 0.97
H -0.72 1.79 0.93
H -0.90 2.00 -0.80
H 1.73 1.51 0.69
H 1.22 3.00 -0.10
H 1.58 1.58 -1.08
H 1.54 -2.10 -0.29
H 2.28 -0.61 0.27
H 1.98 -1.92 1.41

Transition state (Å), 226 kJ/mol above it:
C 0.70 -0.15 -2.29
C -0.08 -0.60 -1.40
C -0.64 -0.35 -0.16
C -2.12 -0.06 -0.10
C 0.17 1.56 0.16
C 1.09 2.02 -0.80
C -0.09 -1.13 0.98
C 1.36 -1.55 0.99
C -0.87 -1.44 1.99
O -1.55 -1.72 2.90
H 1.09 -0.41 -3.25
H -2.69 -0.99 -0.13
H -2.43 0.55 -0.95
H -2.37 0.46 0.82
H 0.54 1.25 1.13
H -0.81 2.02 0.18
H 2.14 2.01 -0.55
H 0.79 2.83 -1.46
H 1.07 0.99 -1.76
H 1.57 -2.20 0.14
H 2.00 -0.67 0.91
H 1.61 -2.07 1.91

Product (Å), at 72 kJ/mol:
C 0.62 -0.17 -2.36
C -0.12 -0.49 -1.33
C -0.86 -0.77 -0.28
C -2.32 -0.41 -0.22
C 0.61 2.30 0.38
C 1.54 3.00 -0.27
C -0.26 -1.44 0.89
C 1.20 -1.80 0.92
C -1.02 -1.74 1.93
O -1.68 -2.00 2.85
H 0.74 -0.84 -3.20
H -2.93 -1.30 -0.06
H -2.63 0.06 -1.15
H -2.51 0.27 0.60
H 0.86 1.57 1.14
H -0.45 2.44 0.18
H 2.59 2.86 -0.06
H 1.27 3.72 -1.02
H 1.13 0.79 -2.39
H 1.43 -2.48 0.09
H 1.81 -0.91 0.80
H 1.47 -2.29 1.85

Bond lengths, start to saddle to product (Å; atoms in order): C3-C5 1.54, 2.10, 3.47; C6-H19 1.09, 1.41, 3.09; C1-H19 3.20, 1.31, 1.08